Isomers by computed energy, kcal/mol (gas phase, no zero-point energy; best shapes found; ±0.6 kcal/mol)

CN(C=O)C/C=C/N < CN1CCC(=N)C1O < CN1CC=C(N)C1O < CNC/C=C(/N)C=O < CN1CC[C@]2(N)O[C@H]12 < C=C[C@H](N)[C@H](O)N=C
0.0, 3.3, 4.1, 13.6, 14.8, 18.5

C=C(Br)/C=N/C(C)OCN < C=C(Br)CN1NCOC1C < C=NN(CC(=C)Br)C(C)O < C=CN(CC(=C)Br)NCO
0.0, 15.3, 16.4, 26.1

BC/C=C(\CO)CCl < BCC(Cl)C(=C)CO < OC[C@H](CCl)[C@H]1BC1 < [BH3-]C/C=C(\C=[OH+])CCl
0.0, 1.6, 12.2, 21.0

CC1C[Si-]=[NH+]1 < C=C/[NH+]=[Si-]\C < C[Si@]12C[C@H]1N2
0.0, 2.1, 17.4